Calculated reactions, lowest barriers found (electronic energies, gas phase; reactants and products apart; machine-learned potential)

{
 "reactant": "C=C(F)N(CC)CN",
 "reactions_kcal_mol": [
  {
   "product": "C=N.CC/N=C(/C)F",
   "reaction_energy": 7.7,
   "barrier": 40.1,
   "error": 0.6
  },
  {
   "product": "C/C(F)=N/CN.C=C",
   "reaction_energy": 11.6,
   "barrier": 51.8,
   "error": 0.6,
   "type": "loss of ethylene"
  },
  {
   "product": "C/C(F)=N\\CN.C=C",
   "reaction_energy": 13.0,
   "barrier": 55.3,
   "error": 0.6,
   "type": "loss of ethylene"
  },
  {
   "product": "CC/N=C(\\F)CCN",
   "reaction_energy": -14.3,
   "barrier": 63.9,
   "error": 0.6,
   "type": "[1,3] shift of a group"
  },
  {
   "product": "C=C.C=C(F)NCN",
   "reaction_energy": 22.2,
   "barrier": 79.3,
   "error": 0.6,
   "type": "loss of ethylene"
  }
 ]
}

{
 "reactant": "NC(N)=C(Cl)C(=O)N=O",
 "reactions_kcal_mol": [
  {
   "product": "N=C(N)/C(Cl)=C(\\O)N=O",
   "reaction_energy": 4.5,
   "barrier": 6.8,
   "error": 2.1,
   "type": "[1,5] hydrogen shift"
  }
 ]
}

{
 "reactant": "CCc1nc(=S)[nH][nH]c1=O",
 "reactions_kcal_mol": [
  {
   "product": "CCc1nc(S)n[nH]c1=O",
   "reaction_energy": -13.0,
   "barrier": 26.6,
   "error": 0.7,
   "type": "[1,3] hydrogen shift"
  },
  {
   "product": "CCc1nc(=S)[nH]nc1O",
   "reaction_energy": -8.1,
   "barrier": 40.3,
   "error": 0.7,
   "type": "[1,3] hydrogen shift"
  },
  {
   "product": "CCc1nc(=N)soc1=N",
   "reaction_energy": 8.6,
   "barrier": 65.7,
   "error": 0.8,
   "type": "[3,3] sigmatropic shift"
  },
  {
   "product": "CCC1N=C([S-])[NH+]=NC1=O",
   "reaction_energy": 37.5,
   "barrier": 69.5,
   "error": 2.1,
   "type": "hydrogen shift"
  },
  {
   "product": "C/C=C1\\NC(=S)NNC1=O",
   "reaction_energy": -9.4,
   "barrier": 70.5,
   "error": 0.7,
   "type": "[1,3] hydrogen shift"
  },
  {
   "product": "CCc1[nH]c(=S)n[nH+]c1[O-]",
   "reaction_energy": 4.3,
   "barrier": 71.9,
   "error": 0.7,
   "type": "hydrogen shift"
  },
  {
   "product": "CCC1N=C([S-])N=[NH+]C1=O",
   "reaction_energy": 35.6,
   "barrier": 73.2,
   "error": 2.1,
   "type": "hydrogen shift"
  }
 ]
}

{
 "reactant": "C=C1NCC(Br)SS1",
 "reactions_kcal_mol": [
  {
   "product": "S=CCNC(=S)CBr",
   "reaction_energy": 1.8,
   "barrier": 44.8,
   "error": 2.1
  },
  {
   "product": "Br.C=C1NC=CSS1",
   "reaction_energy": 11.8,
   "barrier": 48.8,
   "error": 0.6,
   "type": "loss of hydrogen bromide"
  },
  {
   "product": "C=C=NCC(Br)[SH]=S",
   "reaction_energy": 39.9,
   "barrier": 53.7,
   "error": 0.6
  },
  {
   "product": "CC1=NCC(Br)SS1",
   "reaction_energy": -8.1,
   "barrier": 56.2,
   "error": 0.6,
   "type": "[1,3] hydrogen shift"
  },
  {
   "product": "C=C=NCC(Br)SS",
   "reaction_energy": 20.3,
   "barrier": 57.9,
   "error": 0.6
  },
  {
   "product": "C=C(N/C=C/Br)SS",
   "reaction_energy": 16.3,
   "barrier": 59.1,
   "error": 2.1
  },
  {
   "product": "CC(=S)NCC(=S)Br",
   "reaction_energy": -2.5,
   "barrier": 60.6,
   "error": 0.6
  }
 ]
}

{
 "reactant": "COC1C=CO1.N=C1N2CC12O",
 "reactions_kcal_mol": [
  {
   "product": "COC1=C[C@H](N[C@@H]2N3C[C@]23O)O1",
   "reaction_energy": -23.3,
   "barrier": 51.4,
   "error": 0.8,
   "type": "addition"
  }
 ]
}

{
 "reactant": "O=C(F)/N=N\\C(O)=[NH+]/[O-].O=C=C(Br)C=O",
 "reactions_kcal_mol": [
  {
   "product": "O=[NH+]C(=O)N(/N=C(\\[O-])F)[C@H]1OC(=O)[C@@H]1Br",
   "reaction_energy": -24.6,
   "barrier": 30.8,
   "error": 2.3
  }
 ]
}

{
 "reactant": "O=C(Br)OC1CP1",
 "reactions_kcal_mol": [
  {
   "product": "C1=PC1.O=C(O)Br",
   "reaction_energy": 24.1,
   "barrier": 45.9,
   "error": 0.5
  },
  {
   "product": "O=C(Br)OCC=P",
   "reaction_energy": 1.4,
   "barrier": 47.4,
   "error": 0.5
  },
  {
   "product": "C1=CP1.O=C(O)Br",
   "reaction_energy": 30.9,
   "barrier": 55.0,
   "error": 0.6
  },
  {
   "product": "C=CPOC(=O)Br",
   "reaction_energy": -13.6,
   "barrier": 58.6,
   "error": 2.1
  },
  {
   "product": "Br.O=C1OC2CP12",
   "reaction_energy": 13.1,
   "barrier": 63.7,
   "error": 0.6,
   "type": "loss of hydrogen bromide"
  }
 ]
}

{
 "reactant": "FC1C=C1.NBC/C=C\\S",
 "reactions_kcal_mol": [
  {
   "product": "NBC[C@H](C=S)[C@H]1C[C@@H]1F",
   "reaction_energy": -42.1,
   "barrier": 17.5,
   "error": 0.7,
   "type": "addition"
  },
  {
   "product": "NBC[C@H](F)[C@@H](S)C1C=C1",
   "reaction_energy": -20.5,
   "barrier": 51.3,
   "error": 0.7
  }
 ]
}